Isomers, calculated energies in kJ/mol (electronic energies, gas phase; best shapes found; from a machine-learned potential)

| isomer | energy |
|---|---|
| C=C(NO)N(N)C(C)=O | 0 |
| CC(=O)N(N)C1(C)NO1 | 2 ± 3 |
| C=C(O)N(N)C1(C)NO1 | 109 ± 3 |

---

| isomer | energy |
|---|---|
| S=C1CN1B1NO1 | 0 |
| O=N/B=N/CC=S | 125 ± 9 |
| O=NBN1CC1=S | 150 ± 9 |
| O=N[BH-]1SC2=[N+]1C2 | 244 ± 9 |

---

| isomer | energy |
|---|---|
| OC1(F)CCC=C1S | 0 |
| OC1CCC(F)=C1S | 46 ± 2 |
| O[C@H]1CC[C@H](F)C1=S | 49 ± 2 |
| CC/C(F)=C(/S)C=O | 60 ± 2 |
| O=CCC/C(F)=C/S | 79 ± 2 |
| O=CCC/C(F)=C\S | 82 ± 2 |
| F[C@H]1CC[C@@H]2O[C@]12S | 92 ± 2 |
| O/C=C(/S)C1(F)CC1 | 146 ± 2 |

---

| isomer | energy |
|---|---|
| C=N[C@H](OC)[C@@H](C)C(=O)CC | 0 |
| C=NC(OC)/C(C)=C(/O)CC | 49 ± 3 |
| CCC(=O)[C@]1(C)[C@H](OC)N1C | 56 ± 3 |
| C=C/C(O)=C(/C)C(NC)OC | 59 ± 3 |

---

| isomer | energy |
|---|---|
| C/C=N/C(=O)N(S)CCC | 0 |
| C/C=N\C(=O)N(S)CCC | 4 ± 3 |
| CCN(S)C1=NCCCO1 | 35 ± 3 |
| CC/N=C1\OCCCN1S | 54 ± 3 |
| CC/N=C/N(S)CCC=O | 66 ± 3 |

---

| isomer | energy |
|---|---|
| COC(=O)C(=N)C(O)=C(C)C | 0 |
| COC(=O)/C(C=C(C)C)=N\O | 121 ± 3 |
| COC(=O)C(=C=C(C)C)NO | 211 ± 3 |
| COC1(O)C(=C(C)C)/C1=N\O | 351 ± 3 |